Computed barriers and reaction energies (gas phase, electronic energies; reactants and products apart; machine-learned potential)

CO[CH:4]=[CH2:3].CSC([CH2:1]C)=[O:2]>>CO[CH2:4][CH2:3][O:2]/C(SC)=[CH:1]\C
broken C1-H5; formed O2-C3, H5-C4
energy change 9.2 ± 0.7 kcal/mol, Ea = 53.0 ± 0.7 kcal/mol

CO[CH:4]=[CH2:3].CSC([CH2:1]C)=[O:2]>>CO[CH2:4][CH2:3][O:2]/C(SC)=[CH:1]/C
broken C1-H5; formed O2-C3, H5-C4
energy change 10.8 ± 0.7 kcal/mol, Ea = 55.9 ± 0.7 kcal/mol

C(=[CH2:3])[O:4][CH3:5].CC[C:1](SC)=[O:2]>>CC[C:1](SC)([O:2][CH3:5])[CH2:3]C=[O:4]
broken O4-C5; formed C1-C3, O2-C5
energy change -5.1 ± 0.7 kcal/mol, Ea = 76.0 ± 0.7 kcal/mol

CCC(=O)S[CH3:1].CO[CH:3]=[CH2:2]>>CCC(=O)S[CH2:1][CH:3](OC)[CH3:2]
broken C1-H4; formed C1-C3, H4-C2
energy change -22.7 ± 0.7 kcal/mol, Ea = 77.4 ± 0.7 kcal/mol

C=[CH:3]OC.CC[C:1](SC)=[O:2]>>C=[C:3](OC)[C:1](CC)(SC)[OH:2]
broken C3-H4; formed C1-C3, O2-H4
energy change -4.5 ± 0.7 kcal/mol, Ea = 80.5 ± 0.8 kcal/mol

---

CS[C:2]1([CH3:3])CCCC(=[CH2:1])[O:4]1>>CS[C:2](CCCC([CH3:1])=[O:4])=[CH2:3]
broken C2-O4, C3-H5; formed C1-H5
energy change 3.0 ± 0.7 kcal/mol, Ea = 46.4 ± 0.7 kcal/mol

CS[C:3]1(C)[CH2:2]CCC(=[CH2:1])[O:4]1>>CS/[C:3](C)=[CH:2]/CCC([CH3:1])=[O:4]
broken C2-H5, C3-O4; formed C1-H5
energy change 1.8 ± 0.7 kcal/mol, Ea = 56.5 ± 0.7 kcal/mol

CS[C:3]1(C)[CH2:2]CCC(=[CH2:1])[O:4]1>>CS/[C:3](C)=[CH:2]\CCC([CH3:1])=[O:4]
broken C2-H5, C3-O4; formed C1-H5
energy change 0.0 ± 0.7 kcal/mol, Ea = 61.6 ± 0.8 kcal/mol

C=C1CCC[C:1](SC)([CH3:2])[O:3]1>>C=C(CCC[C:1](SC)=[CH2:2])[OH:3]
broken C1-O3, C2-H4; formed O3-H4
energy change 15.2 ± 0.7 kcal/mol, Ea = 68.5 ± 0.7 kcal/mol

C=C1CC[CH2:1][C:2](C)(SC)[O:3]1>>C=C(CC/[CH:1]=[C:2](/C)SC)[OH:3]
broken C1-H4, C2-O3; formed O3-H4
energy change 12.5 ± 0.7 kcal/mol, Ea = 76.6 ± 0.7 kcal/mol

C[C:2]1([S:3][CH3:4])CCCC(=[CH2:1])[O:5]1>>C[C:2](CCCC([CH2:1][CH3:4])=[O:5])=[S:3]
broken C2-O5, S3-C4; formed C1-C4
energy change -3.7 ± 0.7 kcal/mol, Ea = 82.3 ± 0.7 kcal/mol

---

CC#C[N:1](C#[C:2]CC)[CH2:3][NH2:4]>>CC#C[N:1]=C=[CH:2]CC.[CH2:3]=[NH:4]
broken N1-C3, N4-H5; formed C2-H5
energy change 10.0 ± 0.7 kcal/mol, Ea = 37.5 ± 0.7 kcal/mol

CCC#C[N:2](C#[C:1]C)[CH2:3][NH2:4]>>CCC#C[N:2]=C=[CH:1]C.[CH2:3]=[NH:4]
broken N2-C3, N4-H5; formed C1-H5
energy change 10.4 ± 0.7 kcal/mol, Ea = 37.6 ± 0.7 kcal/mol

CC#C[N:1](C#CCC)[CH2:2][NH2:3]>>CC#C[NH:1]C#CCC.[CH2:2]=[NH:3]
broken N1-C2, N3-H4; formed N1-H4
energy change 23.1 ± 0.7 kcal/mol, Ea = 53.3 ± 0.7 kcal/mol

---

O=C(Cl)[C:2](O)(N=[O:1])[CH2:3][OH:4]>>O=C(Cl)/[C:2](O)=N/[OH:1].[CH2:3]=[O:4]
broken C2-C3, O4-H5; formed O1-H5
energy change 2.6 ± 0.6 kcal/mol, Ea = 29.7 ± 0.6 kcal/mol

O=C(Cl)[C:3]([N:2]=[O:1])([OH:4])[CH2:5]O>>O=C(Cl)[C:3]([N:2]([OH:1])[CH2:5]O)=[O:4]
broken C3-C5, O4-H6; formed O1-H6, N2-C5
energy change -19.9 ± 0.6 kcal/mol, Ea = 32.9 ± 0.7 kcal/mol

O=N[C:1](CO)([OH:2])[C:3](=O)[Cl:4]>>O=N[C:1](CO)=[O:2].[ClH:4].[O+]#[C-:3]
broken C1-C3, O2-H5, C3-Cl4; formed Cl4-H5
energy change 20.1 ± 2.1 kcal/mol, Ea = 42.9 ± 2.1 kcal/mol

O=C(Cl)[C:2](O)([N:1]=O)[CH2:3]O>>O=C(Cl)/[C:2](O)=[CH:3]/O.O=[NH:1]
broken N1-C2, C3-H4; formed N1-H4
energy change 16.2 ± 0.6 kcal/mol, Ea = 43.1 ± 0.6 kcal/mol

O=N[C:1](O)(C(Cl)=[O:4])[CH2:2][OH:3]>>O=N/[C:1](O)=C(/Cl)[OH:4].[CH2:2]=[O:3]
broken C1-C2, O3-H5; formed O4-H5
energy change 27.5 ± 0.6 kcal/mol, Ea = 46.6 ± 0.7 kcal/mol